Isomers, calculated energies in eV (gas phase, no zero-point energy; best shapes found; from a machine-learned potential)

| isomer | energy |
|---|---|
| C=C1CCCCN1C | 0.00 |
| C=CCC/C(C)=N/C | 0.60 ± 0.02 |
| C=CCC/C(C)=N\C | 0.64 ± 0.02 |
| C=CCN(C)C(=C)C | 0.96 ± 0.02 |

---

| isomer | energy |
|---|---|
| CB(C)[C@@H]([SiH3])C#C[C@@H](C)CN | 0.00 |
| CB[C@](C)([SiH3])/C=C1/NC[C@@H]1C | 0.52 ± 0.03 |
| CB[C@](C)([SiH3])C#C[C@@H](C)CN | 0.58 ± 0.03 |

---

| isomer | energy |
|---|---|
| CP1NC=C(Cl)O1 | 0.00 |
| C/P=[NH+]\C=C(/[O-])Cl | 0.68 ± 0.02 |
| CP1OC1(Cl)C=N | 1.09 ± 0.02 |

---

| isomer | energy |
|---|---|
| CN1C[C@H](F)O[C@]1(C)Br | 0.00 |
| C=C(Br)N(C)CC(O)F | 0.94 ± 0.03 |
| C=C(Br)OC(F)CNC | 1.22 ± 0.03 |

---

| isomer | energy |
|---|---|
| CC[C@H]1CO[C@](C)(O)C1 | 0.00 |
| C[C@]1(O)CC[C@H](CO)C1 | 0.14 ± 0.02 |
| CCC(CO)CC(C)=O | 0.22 ± 0.02 |
| CC[C@H]1COC[C@@H](O)C1 | 0.45 ± 0.02 |
| C=C(O)CC(CC)CO | 0.72 ± 0.02 |

---

| isomer | energy |
|---|---|
| CS[SiH]1SSC=C=C(Cl)S1 | 0.00 |
| CS[SiH2]SSC(Cl)=C=C=S | 1.15 ± 0.03 |
| CS[SiH2]SSC#CC(=S)Cl | 1.36 ± 0.03 |

---

| isomer | energy |
|---|---|
| CC1=NC[C@H]2CNC[C@@H]12 | 0.00 |
| C=C1NC[C@H]2CNC[C@@H]12 | 0.40 ± 0.03 |
| C=NCC1CN=C(C)C1 | 0.60 ± 0.03 |
| C=NCC1CCN=C1C | 0.63 ± 0.03 |
| C=NCC1C=C(C)NC1 | 0.92 ± 0.03 |
| C=NC(C)C1=CCNC1 | 1.20 ± 0.03 |
| C[C@@]12NC[C@H]3CN1C[C@H]32 | 1.27 ± 0.03 |
| C=C=NCC1CCNC1 | 1.42 ± 0.03 |

---

| isomer | energy |
|---|---|
| C[C@H]1NCC[C@]1(N)F | 0.00 |
| C/C=N/CCC(N)F | 0.44 ± 0.02 |
| CCNC(C)C(=N)F | 0.50 ± 0.03 |
| CCNCCC(=N)F | 0.62 ± 0.02 |

---

| isomer | energy |
|---|---|
| CC(C)/C(=C/C=S)N=C(N)N | 0.00 |
| CC(C)/C(C=C=S)=N/C(N)N | 1.07 ± 0.03 |
| CC(C)/C(C#C[S-])=N/C(N)[NH3+] | 1.64 ± 0.03 |

---

| isomer | energy |
|---|---|
| C[Si]1(N)C=CCC1 | 0.00 |
| C#C[Si](C)(N)CC | 0.95 ± 0.02 |
| C=C1N[Si]1(C)CC | 2.02 ± 0.02 |
| C#C[Si](C)([NH3+])[CH-]C | 3.47 ± 0.02 |